Calculated reaction energies (gas phase, no zero-point energy; reactants and products apart)

product, reaction energy (kcal/mol)

Reactions of CC(=O)N=S.O=C/C=C/CS
O=C(CC(/C=C\O)CS)N=S	-14.0 ± 2.1

Reactions of CCC(F)(Cl)NCF
CC/C(F)=N/CF.Cl	13.9 ± 0.6
CC/C(F)=N\CF.Cl	13.8 ± 0.6
CC/C(Cl)=N/CF.F	10.3 ± 0.6
C=NC(F)(Cl)CC.F	14.6 ± 0.6
C/C=C(/Cl)NCF.F	17.1 ± 0.6
CC/C(Cl)=N\CF.F	15.3 ± 0.6
CCC(=N)Cl.FCF	14.1 ± 0.6

Reactions of C=CC(/C=C/CCl)=N\N
C/C=C(/C=C/CCl)N=N	6.9 ± 0.6
C[C@@H]1/C(=N\N)[C@@H]1/C=C\Cl	22.9 ± 0.6
C=C[C-](/C=C/CCl)[NH+]=N	16.5 ± 0.7

Reactions of C=C(OC)C1=CC1C
C=CC=C=C(C)OC	-12.5 ± 0.3
CO/C(C)=C1C=C\1C	7.4 ± 0.3
COC1=C2[C@@H](C)[C@@H]2C1	27.3 ± 0.3
C=CC(=C)C(=C)OC	-29.7 ± 0.3
CCC(OC)=C1C=C1	14.0 ± 0.3

Reactions of C=C(C)C1=NCN1
C=NC(=N)C(=C)C	-7.9 ± 0.5
C=C(C)C#N.C=N	1.4 ± 0.5

Reactions of COCC1=C(Br)OCC1
COCC1(C(=O)Br)CC1	-6.5 ± 0.6
C=C1CCOC1Br.C=O	7.4 ± 0.6
COCC1C[CH-][O+]=C1Br	45.8 ± 2.1
COCC1=C(Br)[OH+]C[CH-]1	69.2 ± 0.6

Reactions of CN1CN2OC2=C1F
C[N+]1=C(F)C([O-])=NC1	-95.1 ± 0.6
[CH2-][N+]1=C(/C(F)=N/C)O1	4.7 ± 0.6
CN1C[N+]([O-])=C=C1F	-26.6 ± 0.6

Reactions of O=C(CCOCO)C1=CCC1
C=CC(=C)C(=O)CCOCO	-3.8 ± 0.4
C=O.O=C(CCO)C1=CCC1	15.1 ± 0.4
O=C1C(COCO)C12CCC2	25.9 ± 0.4

Reactions of C[SiH2]N(CO)C(=C=NN)C=O
C=O.C[SiH2]/N=C(C=O)/C=N/N	7.7 ± 0.8
C[SiH2]N1COC(O)C1=C=NN	2.4 ± 0.8
C=O.C[SiH2]NC(=C=NN)C=O	17.6 ± 0.8
C=O.C[SiH2]/N=C(C=O)\C=N\N	7.3 ± 0.8
C[SiH]1OCC(=C=NN)N1CO	-32.7 ± 0.8
C[SiH2]N1COC(=N/N)/C1=C\O	-9.0 ± 0.8
C[SiH2]N(CO)/C(C=O)=C/N=N	-9.9 ± 0.8

Reactions of CSC(=S)Cl.O=c1so/c(=N\O)s1
CSC(=S)O/N=c1\osc(=O)s1.Cl	-1.2 ± 0.9
CS[C@@H](Cl)S[C@]1(N=O)OSC(=O)S1	10.8 ± 0.9
CS[C@@](S)(Cl)[C@@]1(N=O)OSC(=O)S1	9.8 ± 0.9

Reactions of C/C(CN)=C(/N=N)C(C)N
CC(=C/N)/C(=N\N)C(C)N	-16.4 ± 0.7
C[C@@H](N)C1=NN[C@@]1(C)CN	-3.2 ± 0.7
CC(=C=NN)CN.CC=N	25.3 ± 0.7
C/C(=C\C(C)N)CN.N#N	-52.2 ± 0.7
C=C(CN)/C(=N/N)C(C)N	-8.6 ± 0.7

Reactions of NC[SiH]([O-])N=[SH+]
NC[SiH](O)N=S	-42.5 ± 2.0
NCN(S)[SiH]=O	-49.2 ± 0.4
NC[Si](=O)NS	-56.1 ± 0.4
NC/[Si](O)=N\S	-43.8 ± 0.4